Loss of acetaldehyde, calculated (electronic energies, gas phase; products apart; closed-shell steps only)

(barrier, reaction energy; kJ/mol)
- C[C@@H](O)O[Si@H](C)S → CC=O.C[SiH](O)S: 136 ± 2, 46 ± 2
- C[C@H](C#CC#N)[C@@H](C)O → CC=C=CC#N.CC=O: 201 ± 3, 63 ± 3
- C=C(O)C(C)OCC → C/C=C(/C)O.CC=O: 219 ± 1, 23 ± 1
- CCO[C@@H](C=O)[C@H](C)CC → CC=O.CCC(C)/C=C/O: 240 ± 2, 49 ± 2
- CC(=O)[C@@H](C)N(C)[C@H](O)Cl → C=CN(C)C(O)Cl.CC=O: 342 ± 3, 101 ± 3
- C[C@H](C#CC#N)[C@@H](C)O → CC=O.CCC#CC#N: 376 ± 3, 59 ± 3